Isomers, calculated energies in kJ/mol (gas phase, electronic energies; best shapes found; ±2 kJ/mol)

CC1(C)CC=NCC1  0
C[C@@]12CCN[C@@H](C1)C2  69
C=CNCCC(=C)C  100
C=NC1CC(C)(C)C1  105
C[C@@]12[CH-]C[NH2+][C@@H](C1)C2  383

C=C1SNCSN1N  0
C=C1SNCNN1S  13
C=NSC(=C)N(N)S  67
C=NSC(=C)N([NH3+])[S-]  146

C[C@H]1CCC[C@H](Br)C1  0
BrC1CCCCCC1  32
CC[C@H]1CC[C@]1(C)Br  93
C=C(Br)CCCCC  99

C=CCC(C(N)=O)=C(C)C  0
CC(C)=C(C#N)CCCO  13
CC(C)=C1CCCOC1=N  16
CC(C)[C@]12C[C@H]1COC2=N  29
CC(C)C(=C=N)CCC=O  98
CC1(C)NC2=C1CCCO2  110